Computed activation energies (gas phase, electronic energies; relative to the pair in contact; machine-learned potential)

Reactions of CC(=O)OCN(C)C.[OH-]

| product | barrier (kcal/mol) |
|---|---|
| C=C([O-])OCN(C)C.O | 0.5 ± 0.6 |

Reactions of CCC(=O)OC.[OH-]

| product | barrier (kcal/mol) |
|---|---|
| O.[CH2-]OC(=O)CC | 6.7 ± 0.3 |

Reactions of CC(=O)OCc1ccc(C(F)(F)F)cc1.[OH-]

| product | barrier (kcal/mol) |
|---|---|
| C=C([O-])OCc1ccc(C(F)(F)F)cc1.O | 1.9 ± 1.1 |
| CC(=O)OCO.FC(F)(F)c1cc[c-]cc1 | 59.9 ± 1.1 |

Reactions of CC(=O)OCc1ccco1.[OH-]

| product | barrier (kcal/mol) |
|---|---|
| CC(=O)OCc1[c-]cco1.O | 7.0 ± 0.4 |
| CC(=O)OCc1c[c-]co1.O | 9.7 ± 0.4 |
| CC(=O)[O-].OCc1ccco1 | 48.5 ± 0.5 |